Computed reactions, easiest found (gas phase, no zero-point energy; products apart)

Reactions of C#CCCC(P)C=C
- C#CC=C.C/C=C/P: Ea = 54.1 ± 0.6 kcal/mol   reaction energy 21.8 ± 0.6 kcal/mol
- C#CCC[C@@H]1P[C@@H]1C: Ea = 55.6 ± 0.6 kcal/mol   reaction energy -5.3 ± 0.6 kcal/mol
- C=CC1CCC=CP1: Ea = 58.6 ± 2.1 kcal/mol   reaction energy -36.0 ± 0.6 kcal/mol
Reactions of C#CSCPO
- C=C=S.C=PO: Ea = 25.3 ± 0.5 kcal/mol   reaction energy 2.6 ± 0.4 kcal/mol
- C=C=S.C=[PH+][O-]: Ea = 44.9 ± 0.5 kcal/mol   reaction energy 12.2 ± 0.4 kcal/mol
- C=C=[S+]CP[O-]: Ea = 45.0 ± 0.5 kcal/mol   reaction energy 39.3 ± 2.0 kcal/mol  ([1,6] hydrogen shift)
Reactions of O=S(=O)(O)OCOC(F)(F)F
- O=S(=O)=O.OCOC(F)(F)F: Ea = 40.1 ± 0.8 kcal/mol   reaction energy 20.6 ± 0.8 kcal/mol
- C=O.O=S(=O)(O)OC(F)(F)F: Ea = 77.7 ± 0.8 kcal/mol   reaction energy 22.7 ± 0.8 kcal/mol  (loss of formaldehyde)
- O=S1(O)(O)OC1OC(F)(F)F: Ea = 80.6 ± 0.8 kcal/mol   reaction energy 73.5 ± 1.6 kcal/mol
Reactions of O=C=CC(=C=S)CBr
- O=C1C=C(CBr)C1=S: Ea = 24.6 ± 0.6 kcal/mol   reaction energy -6.2 ± 0.6 kcal/mol  (ring closure (ring of 4))
- [O-]C1=CC(CBr)=C=[S+]1: Ea = 28.3 ± 2.1 kcal/mol   reaction energy 17.3 ± 2.1 kcal/mol  (ring closure (ring of 5))
- C=C1C(=S)C1C(=O)Br: Ea = 33.0 ± 0.6 kcal/mol   reaction energy 13.8 ± 0.6 kcal/mol
- O=C1[C@@H]2C(=S)[C@]12CBr: Ea = 36.0 ± 0.6 kcal/mol   reaction energy 17.1 ± 0.6 kcal/mol
- C=C1C(=S)C(=O)C1Br: Ea = 52.5 ± 2.1 kcal/mol   reaction energy 0.0 ± 0.6 kcal/mol
- O=C/C=C1/C(=S)C1Br: Ea = 56.9 ± 2.1 kcal/mol   reaction energy 24.3 ± 0.6 kcal/mol
- O=C=CC1=C(S)C1Br: Ea = 75.5 ± 0.6 kcal/mol   reaction energy 19.0 ± 0.6 kcal/mol
Reactions of C[C@@H]([SiH3])[C@H](CO)C(O)O
- C[C@@H]([SiH3])[C@@H](C=O)CO.O: Ea = 42.7 ± 0.6 kcal/mol   reaction energy 12.8 ± 0.6 kcal/mol  (loss of water)
- C[C@H]1[SiH2]O[C@H](O)[C@H]1CO.[H][H]: Ea = 47.1 ± 0.6 kcal/mol   reaction energy -8.1 ± 0.6 kcal/mol  (loss of hydrogen)
- CC([SiH3])/C(=C\O)CO.O: Ea = 72.2 ± 0.6 kcal/mol   reaction energy 18.2 ± 0.6 kcal/mol  (loss of water)
- C=C(C(O)O)C(C)[SiH3].O: Ea = 74.9 ± 0.6 kcal/mol   reaction energy 11.6 ± 0.6 kcal/mol  (loss of water)
- CC([SiH3])CCO.O=CO: Ea = 81.9 ± 0.6 kcal/mol   reaction energy 3.1 ± 0.6 kcal/mol  (loss of formic acid)
Reactions of CCC1C=C(S)O1
- CC/C=C/C(=O)S: Ea = 21.3 ± 0.5 kcal/mol   reaction energy -32.4 ± 0.5 kcal/mol  (ring opening)
- CCC(O)C=C=S: Ea = 47.5 ± 0.5 kcal/mol   reaction energy -10.5 ± 0.5 kcal/mol
- CCC1CC(=S)O1: Ea = 49.7 ± 0.5 kcal/mol   reaction energy -22.0 ± 0.5 kcal/mol